COCC#N with 5 partners: lowest computed barriers found (gas phase, no zero-point energy; reactants and products apart; machine-learned potential, ±2 kJ/mol)

- borane → B/N=C\COC (barrier -1 kJ/mol, reaction energy -176 kJ/mol)
- nitrone → COCC1=NCN(C)O1 (barrier 62 kJ/mol, reaction energy -100 kJ/mol)
- pyridine → COCC1=N[C@H]2C=C[C@@H]1C=N2 (barrier 160 kJ/mol, reaction energy +59 kJ/mol)
- methanethiol → COCC(=N)SC (barrier 205 kJ/mol, reaction energy -56 kJ/mol)
- ammonia → CN.N#CCO (barrier 223 kJ/mol, reaction energy +6 kJ/mol)